[R]CC(=O)F with acetylium (addition): calculated barriers for 5 substituents R (electronic energies, gas phase; relative to the pair in contact; lowest routes found; ±0.6 kcal/mol)

R = cyano: CC#[O+].N#CCC(=O)F → CC(=[OH+])O/C(F)=C\C#N

R,barrier / kcal/mol,reaction energy / kcal/mol
cyano,45.9,+21.5
trifluoromethyl,39.9,+20.2
mercapto,33.1,+14.6
2-hydroxyethyl,37.7,+14.7
hydroxy,38.9,+17.7